Computed reactions and barriers (gas phase, no zero-point energy; reactants and products apart; ±0.03 eV)

N#CC[S:1](=O)(=O)[Cl:2].N[NH2:3]>>N#CC[S:1](=O)(=O)[NH:3]N.[ClH:2]
broken S1-Cl2, N3-H4; formed S1-N3, Cl2-H4
Ea = 1.05 eV, ΔE -0.52 eV

N#C[CH2:1][S:2](=O)(=O)[Cl:3].N[NH2:4]>>N#C[CH:1]=[S:2](=O)([O-])[NH2+:4]N.[ClH:3]
broken C1-H5, S2-Cl3; formed S2-N4, Cl3-H5
Ea = 1.33 eV, ΔE 0.62 eV

N#CC[S:1](=O)(Cl)=[O:2].N[NH2:3]>>N#CC[S:1](=O)(Cl)([OH:2])[NH:3]N
broken N3-H4; formed S1-N3, O2-H4
Ea = 1.78 eV, ΔE 0.92 eV

N#CC[S:1](=O)(=[O:2])[Cl:3].[NH2:4][NH2:5]>>N#CC[S:1](=O)[OH:2].[ClH:3].[NH:4]=[NH:5]
broken S1-Cl3, N4-H6, N5-H7; formed O2-H6, Cl3-H7
Ea = 1.79 eV, ΔE 0.64 eV